Computed reactions, easiest found (electronic energies, gas phase; products apart; closed-shell steps only; from a machine-learned potential)

reaction, barrier, reaction energy (kcal/mol)
CC#CP1BCCC1 -> CC#C[P+]1=CCC[BH2-]1 | 40 ± 1 | +24 ± 1
CC[C@@H]1NN[C@H](C=O)N1 -> CCC(N=N)N/C=C\O | 42 ± 1 | +16 ± 1
CC[C@@H]1NN[C@H](C=O)N1 -> CCC(N)N/N=C/C=O | 69 ± 1 | 0 ± 1
CC[C@@H]1NN[C@H](C=O)N1 -> CC/C=N/NC(N)C=O | 69 ± 1 | +4 ± 1
CC[C@@H]1NN[C@H](C=O)N1 -> CC/C=N\NC(N)C=O | 71 ± 1 | +5 ± 1
CC[C@@H]1NN[C@H](C=O)N1 -> CC/C=N\C(C=O)NN | 72 ± 1 | +13 ± 1
CC[C@@H]1NN[C@H](C=O)N1 -> CCC(N)N/N=C\C=O | 72 ± 1 | -1 ± 1
CC[C@@H]1NN[C@H](C=O)N1 -> CCC1NC=NN1.[C-]#[O+].[H][H] | 73 ± 1 | +22 ± 1
CC[C@@H]1NN[C@H](C=O)N1 -> CC[C@@H]1NN[C@@H]2[C@H](O)N12 | 76 ± 1 | +20 ± 1
C[C@@H](O)[Si@@H](N)[C@@H](C)NS -> CC[Si@@](N)(O)[C@@H](C)NS | 54 ± 1 | -50 ± 1
C[C@@H](O)[Si@@H](N)[C@@H](C)NS -> C=C[Si@@H](N)[C@@H](C)NS.O | 67 ± 1 | +10 ± 1
C[C@@H](O)[Si@@H](N)[C@@H](C)NS -> C=C[Si@H](N)[C@@H](C)O.NS | 73 ± 1 | +17 ± 1
C[C@@H](O)[Si@@H](N)[C@@H](C)NS -> CC(O)[SiH]=N.CCNS | 83 ± 1 | +47 ± 1
C[C@@]1(ON=C=O)C2=C[C@@H]21 -> CC1=C2[C@@H]1[C@H]2C(=O)N=O | 23 ± 1 | +2 ± 2
C=C(O)NC(N)CO -> CC(=N)O.N=CCO | 40 ± 1 | +3 ± 1
C=C(O)NC(N)CO -> C[C@@]1(O)N[C@H](N)CO1 | 40 ± 1 | -16 ± 1
C=C(O)NC(N)CO -> CC(=O)NC(N)CO | 41 ± 1 | -26 ± 1
C=C(O)NC(N)CO -> C=C=O.NC(N)CO | 45 ± 1 | +16 ± 1
C=C(O)NC(N)CO -> C=C(O)/N=C/CO.N | 50 ± 1 | +17 ± 1
C=C(O)NC(N)CO -> CC(=N)O.N/C=C\O | 51 ± 1 | +3 ± 1
C=C(O)NC(N)CO -> C=C=NC(N)CO.O | 61 ± 1 | +21 ± 1
C=NOC(=O)C(=S)OC#CC -> C#N.CC#COC(=S)C(=O)O | 33 ± 1 | -32 ± 1